Computed reactions, easiest found (electronic energies, gas phase; products apart; machine-learned potential)

Reactant: C=CCN/C=C/P(C)C
Product: C=CCC(C=N)P(C)C
Barrier: 1.85 ± 0.03 eV
Reaction energy: -0.22 ± 0.03 eV

Reactant: C=CCN/C=C/P(C)C
Product: C=CC.CP(C)C=C=N
Barrier: 2.78 ± 0.03 eV
Reaction energy: 0.86 ± 0.03 eV

Reactant: C=CCN/C=C/P(C)C
Product: C.C=CC/N=C\C=P/C
Barrier: 4.45 ± 0.03 eV
Reaction energy: 1.09 ± 0.03 eV

* * *

Reactant: C=CNC(C=C)CCO
Product: N=CCC/C=C/CCO
Barrier: 1.84 ± 0.03 eV
Reaction energy: -0.34 ± 0.03 eV

Reactant: C=CNC(C=C)CCO
Product: C=C/C=C/CO.CC=N
Barrier: 2.41 ± 0.03 eV
Reaction energy: 0.55 ± 0.03 eV

Reactant: C=CNC(C=C)CCO
Product: C=CN[C@H]1CCO[C@@H]1C
Barrier: 2.54 ± 0.03 eV
Reaction energy: -0.51 ± 0.03 eV

Reactant: C=CNC(C=C)CCO
Product: C/C=C/CCO.C=C=N
Barrier: 2.60 ± 0.03 eV
Reaction energy: 0.86 ± 0.03 eV

Reactant: C=CNC(C=C)CCO
Product: C=CN/C=C/C.C=CO
Barrier: 2.64 ± 0.03 eV
Reaction energy: 0.72 ± 0.03 eV

Reactant: C=CNC(C=C)CCO
Product: C=CC(CCO)/N=C/C
Barrier: 2.89 ± 0.03 eV
Reaction energy: -0.14 ± 0.03 eV

Reactant: C=CNC(C=C)CCO
Product: C=C=CCCO.CC=N
Barrier: 2.96 ± 0.03 eV
Reaction energy: 1.15 ± 0.03 eV

Reactant: C=CNC(C=C)CCO
Product: C[C@H]1CC=N[C@H]1CCO
Barrier: 3.20 ± 0.03 eV
Reaction energy: -1.01 ± 0.03 eV

* * *

Reactant: C=CC(C#N)N/C=C\C=O
Product: C=CC(C#N)/N=C/C=C\O
Barrier: 0.31 ± 0.03 eV
Reaction energy: 0.09 ± 0.03 eV

Reactant: C=CC(C#N)N/C=C\C=O
Product: C=CC1(N/C=C\C=O)C=N1
Barrier: 2.98 ± 0.03 eV
Reaction energy: 1.40 ± 0.03 eV

Reactant: C=CC(C#N)N/C=C\C=O
Product: C=C=CC#N.N=CCC=O
Barrier: 3.13 ± 0.03 eV
Reaction energy: 1.53 ± 0.03 eV

Reactant: C=CC(C#N)N/C=C\C=O
Product: C=C/C(C#N)=[NH+]/C/C=C/[O-]
Barrier: 3.19 ± 0.03 eV
Reaction energy: 1.80 ± 0.09 eV